Lowest calculated barriers found (gas phase, no zero-point energy; products apart; machine-learned potential, ±0.8 kcal/mol)

Start: O[C@@]12CCPC[C@H]1OC=NC2
1. C1C[C@@]23CN[C@@H](O[C@@H]2CP1)O3; ΔE = 5 kcal/mol   activation energy 53 kcal/mol
2. C1=NCC2=CCPCC2O1.O; ΔE = 18 kcal/mol   activation energy 73 kcal/mol
3. C=NCOC1CPCCC1=O; ΔE = 24 kcal/mol   activation energy 77 kcal/mol
4. O=C/N=C/C1(O)CCPCC1; ΔE = 9 kcal/mol   activation energy 83 kcal/mol